Calculated relative energies of isomers, kJ/mol (gas phase, no zero-point energy; best shapes found; machine-learned potential, ±3 kJ/mol)

CCCC(C=N)(SC)SC < CCC1NCC1(SC)SC < CCC/C(=C\[NH-])[S+](C)SC
0, 56, 124

---

C/C=N/CCCC=N < CCN1CCCC=N1 < C=CC/C=N\NCC < C=CCC/N=N/CC < C=CNN(C=C)CC < CCN1CCC[C]N1 < CC[NH+]1C[CH-]CC=N1
0, 17, 93, 96, 129, 189, 316

---

CC(=C=NS)[SiH](CN)CP < NC[Si@H](CP)[C@H]1C/C1=[NH+]/[S-] < CC(=C=[Si](CN)CP)NS < NC[SiH](CP)C1=C(NS)C1
0, 71, 98, 104

---

CC1C(N)=CC(N)=C1[SiH3] < CC1=C(N)C=C(N)C1[SiH3] < CC1([SiH3])C=C(N)C=C1N < CC1(N)C=C(N)C=C1[SiH3] < CC1=CC(N)=CC1(N)[SiH3] < NC1=CC(N)C(C[SiH3])=C1 < NC1=C[C@]2(N)C[C@]2([SiH3])C1 < CC1([SiH2-])CC(N)=CC1=[NH2+]
0, 11, 15, 37, 39, 45, 72, 116

---

CN1C=C(O)C(=O)C1 < Cn1cc(O)c(O)c1 < C[N+]1=CC(O)C([O-])=C1
0, 14, 103

---

C[C@H]1SS[C@]1(C)S < C[C@]1(S)S[C@]1(C)S < CC(=S)C(C)(S)S < C[C@@]1(S)S[C@]1(C)S < C=C(S)C(C)(S)S
0, 30, 31, 32, 50

---

CC(=N)C(C)(C)CC(C)=O < C=C1CC(C)(C)C(C)(N)O1 < C=C(N)CC(C)(C)C(C)=O < C=C(N)C(C)(C)CC(C)=O < C=C(O)CC(C)(C)C(C)=N < C=C(CC(C)C)OC(C)=N < C=C=CC(C)(C)C(C)(N)O
0, 2, 19, 24, 37, 54, 124

---

C/C=C\[Si@@H](C)[C@H](CC)C(=O)Cl < C=CC[Si@@H](C)[C@@H](CC)C(=O)Cl < CCC1=C(Cl)O[C@H](C)C[Si@H]1C < CC[C@@]12[C@H](Cl)O[C@]1(C)C[Si@H]2C < C=[SiH]/C(CC)=C(/Cl)OC(C)C < C=[SiH]CC(C)O/C(Cl)=C/CC
0, 4, 17, 102, 209, 238

---

C/C(O)=[O+]/CC(F)(F)F < C/C(O)=[O+]/C(F)(F)CF < C=C([OH2+])OCC(F)(F)F
0, 36, 194

---

CN1COC(N)C(=O)C1 < CO[C@]12CN1CO[C@@H]2N < COC1(C=N)CN1CO
0, 91, 131